Isomers by computed energy, kJ/mol (gas phase, no zero-point energy; best shapes found; ±2 kJ/mol)

C[C@H]1[C]N(CN)C[C@@H]1N  0
CC1[C]N(CN)CCN1  24
CC#CN(CN)CCN  27

S=C1COBN2NC12  0
S=C1CON2BNC12  95
N=[BH-][N+]1=CC(=S)CO1  133
[SH+]=C1CON2[BH-]3NC312  147

C[C@H]1[SiH2]CO[C@@H]1F  0
CC(CF)[SiH2]C=O  54
C/C(=C\F)[SiH2]CO  63
C[C@H]1[SiH-]C[OH+][C@@H]1F  289

C/P=C(\C)CC(C)C  0
CPCC(C)=C(C)C  1
C/P=C(\C)C(C)(C)C  3
C=C(PC)C(C)(C)C  12
CPC1(C)CC1(C)C  31

CN(C)C1COC(=O)C1  0
C=C(CC(=O)O)N(C)C  12
CN1CC(=O)CC1CO  40
CN1C[C@]2(O)C[C@H]1CO2  62
CN(C)C(C=O)CC=O  95
CN(C)C1C=C(O)OC1  99
CN(C)C(C=C=O)CO  124

N#CCCC(=O)C=N  0
N=C=C1CCC(=N)O1  96
N#CCCC(O)=C=N  100
N=C=CCC(=O)C=N  114

O=CC1C=CCNC1=O  0
O=C1NC=C[C@H]2[C@@H](O)[C@@H]12  42
O=CC1C=CCN=C1O  43
O=C=NCC/C=C/C=O  44
O=C=NC/C=C\C=C/O  80
N=C/C=C\C(C=O)C=O  135

CC1(C)CC=C[SiH2]O1  0
CC1(C)O[SiH2][C@H]2C[C@H]21  28
C=C(C)[C@@H]1C[C@@H]1[SiH2]O  67
CC1C=[SiH]OC1(C)C  127
C[C@H]1[C@@H]2[Si@H]1OC2(C)C  190

C=C/C=C/CNN  0
C1NN[C@@H]2C[C@H]1C2  1
C=C/C=C\CNN  11
NNCC1C=CC1  51

CC1=C(C(C)C(=O)S)N1  0
CC1=C(C(C)C(O)=S)N1  9
C=C1N[C@]12[C@H](C)[C@@]2(O)S  42
CC1=C(C(C)C(O)=[SH+])[N-]1  144